Reactions found by calculation (gas phase, electronic energies; relative to the pair in contact; products in contact)

C[OH:2].N#C[CH-:1]Cl → C[O-:2].N#C[CH2:1]Cl (hydrogen transfer between molecules): broken H3–O2; formed C1–H3; barrier 14.6 ± 0.4 kcal/mol; ΔE = +13.6 ± 0.4 kcal/mol

N#C[CH-:1][Cl:2].O[CH3:3] → N#C[CH2:1][CH2:3]O.[Cl-:2] (exchange): broken C1–Cl2, C3–H4; formed C1–C3, C1–H4; barrier 51.8 ± 2.0 kcal/mol; ΔE = -48.8 ± 0.4 kcal/mol

C[OH:3].N#C[CH-:1][Cl:2] → C[OH+:3][CH-:1]C#N.[Cl-:2] (substitution at carbon): broken C1–Cl2; formed C1–O3; barrier 57.3 ± 2.0 kcal/mol; ΔE = +9.7 ± 0.4 kcal/mol

N#C[CH-:1]Cl.[CH3:2][OH:3] → N#C[CH2:1]Cl.[CH2-:2][OH:3] (exchange): broken H4–O3, C2–H5; formed C1–H4, O3–H5; barrier 73.2 ± 0.5 kcal/mol; ΔE = +50.6 ± 0.5 kcal/mol

Cl[CH-][C:1]#[N:2].O[CH3:3] → O[CH2:3]/[C:1](=C/Cl)[NH-:2] (addition): broken C3–H4; formed C1–C3, N2–H4; barrier 80.2 ± 0.4 kcal/mol; ΔE = -2.5 ± 0.4 kcal/mol